Calculated reactions, lowest barriers found (electronic energies, gas phase; products apart; machine-learned potential, ±0.03 eV)

**CC[C@](C)(C#C[C@H](C)N)OC**

| product | reaction energy (eV) | barrier (eV) |
|---|---|---|
| C=O.CCC(C)=C=CC(C)N | 0.44 | 2.06 |
| CC[C@](C)(/C=C1/N[C@H]1C)OC | 0.35 | 4.11 |